Calculated relative energies of isomers, eV (electronic energies, gas phase; best shapes found)

isomer,energy
CC[SiH2]N(C)C(=O)CF,0.00
C[C@@H]1[SiH2]O[C@@H](CF)N1C,0.36 ± 0.03
CC([SiH3])N(C)C(=O)CF,1.12 ± 0.03
CC([SiH3])N(C)/C(O)=C\F,2.43 ± 0.03
CC([SiH2-])/[N+](C)=C(/O)CF,4.00 ± 0.03

isomer,energy
CC1(C)CC1(F)C(F)=S,0.00
C[C@@]1(CF)C[C@@]1(F)C=S,0.29 ± 0.03
CC(C)(CF)C(F)=C=S,0.37 ± 0.03

isomer,energy
CC1=CC(Cl)(CO)P=C1,0.00
C=C(Cl)P/C=C(/C)C=O,0.64 ± 0.03
CC1=CP[C@@]2(Cl)CO[C@@H]12,0.68 ± 0.03
CC1=COCC(Cl)=[PH]=C1,2.41 ± 0.03

isomer,energy
NC(=O)C(F)C(N)N,0.00
N=C(O)C(F)C(N)N,0.51 ± 0.02
N=CC(F)C(N)(N)O,0.71 ± 0.02
N[C@@H]1N[C@](N)(O)[C@H]1F,1.04 ± 0.02

isomer,energy
ONCC=C=S,0.00
S/C=C1\CNO1,0.31 ± 0.02
S=CC1CNO1,0.51 ± 0.02
O=[NH+]C/C=C\[S-],0.81 ± 0.09

isomer,energy
C[C@H](CC=O)C[C@@H](C)C#N,0.00
CC(C)[C@H](C=O)[C@@H](C)C#N,0.01 ± 0.03
C[C@@H]1C[C@@H](O)[C@@H]1[C@@H](C)C#N,0.54 ± 0.03
C[C@@H]1C[C@H]2OC(=N)[C@H](C)[C@H]12,1.54 ± 0.03

isomer,energy
CC/N=C/C1(CC)CCCP1,0.00
CCN[C@@H]1CC=C[C@]1(P)CC,0.57 ± 0.03
CC/N=C/[C@@]1(CC)C[C@@H](C)P1,0.59 ± 0.03
C=CCC(P)(/C=N/CC)CC,1.02 ± 0.03

isomer,energy
CCCOC(=S)N(SC)SN,0.00
CSN(SN)C(=S)CCCO,0.11 ± 0.03
CSN(SN)C1(S)CCCO1,0.18 ± 0.03

isomer,energy
[NH2+]=C=C[O-],0.00
NC#CO,0.15 ± 0.01
N=C[C]O,0.80 ± 0.01

isomer,energy
CCSC1=NC(S)CCC1,0.00
CCC/C(=N\C=S)SCC,0.51 ± 0.03
CCSC1=[NH+]C([S-])CCC1,0.80 ± 0.03
CCS[C@@H]1CCC[C@H]2SN12,1.09 ± 0.03